Easiest reactions found, calculated (electronic energies, gas phase; products apart; closed-shell steps only; from a machine-learned potential)

Start: C#CC1=C(C)NCCC1O

| product | barrier (kcal/mol) | reaction energy (kcal/mol) |
|---|---|---|
| C#C/C(=C\O)C(C)=N.C=C | 58.8 ± 0.7 | +37.0 ± 0.7 |

Start: C=C1CCN2NC1S2

| product | barrier (kcal/mol) | reaction energy (kcal/mol) |
|---|---|---|
| C=C1C=[NH+]N([S-])CC1 | 19.3 ± 2.1 | -3.4 ± 0.6 |
| C=C1CCN=[NH+]C1[S-] | 21.8 ± 2.1 | -1.8 ± 0.6 |
| C=C1CC[N+]2([S-])NC12 | 56.6 ± 0.6 | +5.3 ± 0.6 |
| C=C1CC=N[NH2+]C1[S-] | 64.0 ± 0.6 | -3.1 ± 0.6 |

Start: N=C1CC(=O)[SiH2]1

| product | barrier (kcal/mol) | reaction energy (kcal/mol) |
|---|---|---|
| C=C1OC(=N)[SiH2]1 | 43.0 ± 0.4 | +0.3 ± 0.4 |
| N=C1C[SiH2]1.[C-]#[O+] | 43.2 ± 0.5 | +17.3 ± 0.4 |
| C=C=N.O=C=[SiH2] | 48.8 ± 0.4 | +32.5 ± 0.4 |
| N=C([SiH3])C=C=O | 57.2 ± 0.4 | -4.4 ± 0.4 |
| C=C=O.N=C=[SiH2] | 61.4 ± 0.4 | +40.3 ± 0.4 |
| NC1=CC(=O)[SiH2]1 | 63.6 ± 0.5 | -16.5 ± 0.5 |
| N=C1C=C(O)[SiH2]1 | 68.9 ± 0.5 | -3.6 ± 0.5 |
| N=C1CC(O)=[SiH]1 | 75.3 ± 0.4 | +22.8 ± 0.5 |

Start: CC1(C)OC/C1=C\F

| product | barrier (kcal/mol) | reaction energy (kcal/mol) |
|---|---|---|
| C=C(C)/C(=C/F)CO | 61.0 ± 0.6 | -9.6 ± 0.6 |
| C=C=CF.CC(C)=O | 75.2 ± 0.6 | +16.1 ± 0.6 |
| C[C@@]12C[C@]1(CF)CO2 | 87.1 ± 2.1 | +10.1 ± 0.6 |
| CC1(C)C=C(F)CO1 | 104.1 ± 0.6 | -19.9 ± 0.6 |

Start: CC(C)(N)CNCN

| product | barrier (kcal/mol) | reaction energy (kcal/mol) |
|---|---|---|
| C=N.CC(C)(N)CN | 57.8 ± 0.6 | +18.8 ± 0.6 |
| C=NCC(C)(C)N.N | 58.7 ± 0.6 | +11.9 ± 0.6 |
| C=C(C)CNCN.N | 71.6 ± 0.6 | +18.1 ± 0.6 |
| CC(C)=CNCN.N | 77.2 ± 0.6 | +13.1 ± 0.6 |

Start: C=CC(=O)[C@@H](CC)[C@@H](C)F

| product | barrier (kcal/mol) | reaction energy (kcal/mol) |
|---|---|---|
| C=CC(=O)C(C=C)CC.F | 60.8 ± 0.7 | +17.8 ± 0.7 |
| CC[C@@H]1C(=O)[C@@H](C)[C@]1(C)F | 64.3 ± 2.1 | -1.7 ± 0.7 |